Calculated reactions, lowest barriers found (electronic energies, gas phase; relative to the pair in contact; products in contact; machine-learned potential, ±0.03 eV)

{"reactant": "C=[O+]C.CC(=O)OC(=O)CS", "reactions_ev": [{"product": "C=[O+]COC(C)OC(=O)CS", "barrier": 1.76, "reaction_energy": 0.41, "type": "addition"}, {"product": "C/[O+]=C(\\C)OC(=O)CS.C=O", "barrier": 2.33, "reaction_energy": 0.02, "type": "substitution at carbon"}, {"product": "C=O.CO/C(CS)=[O+]\\C(C)=O", "barrier": 2.34, "reaction_energy": 0.17, "type": "substitution at carbon"}, {"product": "C=O.C[SH+]CC(=O)OC(C)=O", "barrier": 2.47, "reaction_energy": -0.44, "type": "substitution at carbon"}]}

---

{"reactant": "C=[O+]C.CC(=O)OC(=O)CO", "reactions_ev": [{"product": "C=[O+]COC(CO)OC(C)=O", "barrier": 1.25, "reaction_energy": 0.48, "type": "addition"}, {"product": "C=O.CO/C(CO)=[O+]\\C(C)=O", "barrier": 2.19, "reaction_energy": 0.17, "type": "substitution at carbon"}]}